Isomers, calculated energies in kJ/mol (gas phase, no zero-point energy; best shapes found; from a machine-learned potential)

O=CC[S-] < [O-]/C=C/S < [O-]/C=C\S < [S-]C1CO1 < O=[C-]CS
0, 52 ± 1, 57 ± 1, 106 ± 1, 170 ± 1

---

CNCC(C)COC(C)=O < CO[C@]1(C)NC[C@@H](C)CO1 < CO/C(C)=N\CC(C)CO < C=C(C)CNC(C)(O)OC < C=NC(C)(OC)OCCC < C=C(OC)OCC(C)CN
0, 42 ± 3, 73 ± 3, 89 ± 3, 129 ± 3, 134 ± 3

---

N#Cc1ccc(C[S-])cc1 < N#Cc1ccc([CH-]S)cc1 < C=C1C=CC([S-])(C#N)C=C1 < N#Cc1[c-]cc(CS)cc1 < [CH2-]Sc1ccc(C#N)cc1 < N#CC1=C/C=[C-]/CS/C=C\1
0, 52 ± 3, 97 ± 3, 173 ± 3, 180 ± 3, 407 ± 3

---

CCC(C)(Cl)/N=N/O < CCC(C)(Cl)NN=O < CC(C)(CCl)NN=O
0, 3 ± 2, 5 ± 2

---

O=C(S)CCCO < O=CC(S)CCO < OCCC(O)C=S < OC/C=C\C(O)S < OCC[C@H]1O[C@@H]1S
0, 42 ± 2, 81 ± 2, 97 ± 2, 132 ± 2

---

C#CC[S-] < [S-]C1=CC1 < [CH-]=C=CS < [C-]#CCS < [C-]1=CSC1
0, 18 ± 1, 95 ± 1, 107 ± 1, 127 ± 1

---

CC(=[SH+])CO < CC1[SH+]C1O < C/C=[S+]/CO < C=C(S)C[OH2+] < C=C(C)[SH+]O < C/C(S)=C\[OH2+] < CC1C[OH+]S1
0, 5 ± 2, 18 ± 1, 79 ± 2, 83 ± 2, 110 ± 2, 154 ± 1

---

C/C=C1\N=CC(C)O1 < CC=C=N/C=C(/C)O < CC=C=N/C=C(\C)O < CC(C)=C=N/C=C/O < C/C=C/N=C=C(C)O < CC#C/N=C\C(C)O < CC=C=N[C@H]1C[C@@H]1O
0, 74 ± 3, 92 ± 2, 110 ± 2, 130 ± 2, 148 ± 2, 162 ± 2

---

C/N=C(\CF)OCC=O < CN1/C(=C/F)OCC1O < CO/C(=C\F)N(C)C=O < CN/C(=C/F)OCC=O
0, 7 ± 3, 12 ± 3, 57 ± 3

---

C#CCC[S-] < [C-]1=CSCC1 < [C-]#CCCS < [CH-]=C=CCS < C#CC[CH-]S
0, 52 ± 1, 104 ± 1, 112 ± 1, 189 ± 1